Computed reactions, easiest found (gas phase, no zero-point energy; reactants and products apart; closed-shell steps only)

C=C(Cl)C(=C=N)OCC
* CCO/C(C#N)=C(/C)Cl, reaction energy -30.1 ± 0.7 kcal/mol; barrier 35.3 ± 0.7 kcal/mol  ([1,5] hydrogen shift)
* C=C=C(C#N)OCC.Cl, reaction energy +3.9 ± 0.6 kcal/mol; barrier 47.2 ± 0.6 kcal/mol  (loss of hydrogen chloride)
* C=C.C=C(Cl)C(=O)C=N, reaction energy +0.3 ± 0.6 kcal/mol; barrier 47.6 ± 0.6 kcal/mol  (loss of ethylene)
* C=C(Cl)C1(OCC)C=N1, reaction energy +9.9 ± 0.6 kcal/mol; barrier 63.2 ± 0.6 kcal/mol
CC1=C(C)C(O)C2(CC1)CC2
* CCC1=CCC(C)=C(C)C1O, reaction energy -8.5 ± 0.4 kcal/mol; barrier 77.9 ± 2.0 kcal/mol
* C/C=C(\C)CCC1(C=O)CC1, reaction energy +10.4 ± 0.4 kcal/mol; barrier 85.7 ± 0.5 kcal/mol
CON(C)C(C)P
* CO[PH2]1C(C)N1C, reaction energy -15.5 ± 0.5 kcal/mol; barrier 55.3 ± 2.1 kcal/mol
* C/N=C(/C)P.CO, reaction energy -20.6 ± 0.5 kcal/mol; barrier 57.1 ± 0.5 kcal/mol  (loss of methanol)
* C=NC(C)P.CO, reaction energy -16.5 ± 0.5 kcal/mol; barrier 58.9 ± 0.5 kcal/mol  (loss of methanol)
C=N[C@]1(F)O[C@]1(C)C#N
* CC(=O)/C(F)=N\CC#N, reaction energy -20.4 ± 0.6 kcal/mol; barrier 49.0 ± 0.6 kcal/mol
* C=NC(=O)C(C)(F)C#N, reaction energy -17.0 ± 0.6 kcal/mol; barrier 54.5 ± 0.6 kcal/mol
* C=NC(O)(F)C(=C)C#N, reaction energy -15.7 ± 0.6 kcal/mol; barrier 59.5 ± 0.7 kcal/mol
CC(CN)N(O)C(=O)CF
* CC(CN)/[N+]([O-])=C(\O)CF, reaction energy +16.6 ± 0.7 kcal/mol; barrier 30.4 ± 0.7 kcal/mol
* C[C@H]1CN[C@@](O)(CF)N1O, reaction energy +1.9 ± 0.7 kcal/mol; barrier 40.5 ± 0.8 kcal/mol
* C[C@H](CN)N1O[C@@]1(O)CF, reaction energy +20.4 ± 0.7 kcal/mol; barrier 44.8 ± 0.8 kcal/mol
* CC(CN)N(O)/C(O)=C\F, reaction energy +25.0 ± 0.7 kcal/mol; barrier 69.7 ± 0.7 kcal/mol  ([1,3] hydrogen shift)
* C/C(CN)=N/C(=O)CF.O, reaction energy -19.6 ± 0.7 kcal/mol; barrier 71.7 ± 0.7 kcal/mol  (loss of water)
* C/C(CN)=N\C(=O)CF.O, reaction energy -19.1 ± 0.7 kcal/mol; barrier 72.0 ± 0.7 kcal/mol  (loss of water)
* C/C=C/N.O=C(CF)NO, reaction energy +18.7 ± 0.7 kcal/mol; barrier 79.3 ± 0.7 kcal/mol
* C=CCN.O=C(CF)NO, reaction energy +24.9 ± 0.7 kcal/mol; barrier 80.5 ± 0.7 kcal/mol
C/C=C(\F)C=O.CPC1=C(C)S1
* CC[C@](F)(C=O)[C@]1(C)S/C1=P\C, reaction energy -44.1 ± 0.8 kcal/mol; barrier 20.8 ± 0.8 kcal/mol  (addition)
* CC[C@](F)(C=O)[C@@]1(C)S/C1=P/C, reaction energy -42.7 ± 0.9 kcal/mol; barrier 22.9 ± 0.9 kcal/mol  (addition)
* C/C=C(F)/C=[O+]\C(C)=C(\[S-])PC, reaction energy -2.6 ± 2.2 kcal/mol; barrier 23.6 ± 0.8 kcal/mol
CC(CNO)NO
* CC(C=N)NO.O, reaction energy -24.5 ± 0.5 kcal/mol; barrier 61.0 ± 0.5 kcal/mol  (loss of water)
* CC(=N)CNO.O, reaction energy -29.2 ± 0.5 kcal/mol; barrier 61.7 ± 0.5 kcal/mol  (loss of water)
* C=CCNO.NO, reaction energy +23.7 ± 0.5 kcal/mol; barrier 74.7 ± 0.5 kcal/mol
* CC=N.OCNO, reaction energy -18.1 ± 0.5 kcal/mol; barrier 77.5 ± 2.1 kcal/mol
* CCCNO.N=O, reaction energy +30.1 ± 0.5 kcal/mol; barrier 112.8 ± 0.6 kcal/mol
CC/C(C)=C(\F)C(CO)NN
* C=C(NN)/C(F)=C(\C)CC.O, reaction energy +9.2 ± 0.8 kcal/mol; barrier 71.9 ± 0.8 kcal/mol  (loss of water)
* CC[C@H](C)[C@@]1(F)[C@@H](CO)N1N, reaction energy +8.3 ± 0.8 kcal/mol; barrier 72.5 ± 0.8 kcal/mol
COC1C(=O)CC=C1C
* C=O.CC1=CC(=O)CC1, reaction energy +2.5 ± 0.4 kcal/mol; barrier 45.8 ± 0.4 kcal/mol  (loss of formaldehyde)
* C=O.CC1=CCC(O)=C1, reaction energy +17.5 ± 0.4 kcal/mol; barrier 57.2 ± 0.4 kcal/mol  (loss of formaldehyde)
* CC1=CC(=O)C=C1.CO, reaction energy +15.9 ± 0.4 kcal/mol; barrier 64.3 ± 0.4 kcal/mol  (loss of methanol)
* COC1C(C)=CC=C1O, reaction energy +12.3 ± 0.4 kcal/mol; barrier 77.4 ± 0.4 kcal/mol  ([1,3] hydrogen shift)
* C=C1[C@H](OC)[C@]2(O)C[C@H]12, reaction energy +44.4 ± 0.4 kcal/mol; barrier 78.6 ± 0.5 kcal/mol
* COC1=C(O)CC=C1C, reaction energy +7.6 ± 0.4 kcal/mol; barrier 82.9 ± 0.4 kcal/mol  ([1,3] hydrogen shift)
S=c1occs1.[SiH3]C1=NN1
* [SiH3]C1=NN1C1(S)OC=CS1, reaction energy -2.6 ± 0.7 kcal/mol; barrier 21.9 ± 0.7 kcal/mol  (addition)
* [SiH3]C1(SC2OC=CS2)N=N1, reaction energy -17.1 ± 0.7 kcal/mol; barrier 21.9 ± 0.7 kcal/mol  (addition)
* [SiH3]C1(C2CSC(=S)O2)N=N1, reaction energy -35.7 ± 0.7 kcal/mol; barrier 23.0 ± 0.7 kcal/mol  (addition)
* [SiH3]C1=NN1C1COC(=S)S1, reaction energy -18.1 ± 0.7 kcal/mol; barrier 30.0 ± 0.7 kcal/mol  (addition)
* [SiH3]C1=NN1SC1OC=CS1, reaction energy +4.4 ± 0.7 kcal/mol; barrier 32.4 ± 0.7 kcal/mol  (addition)
C/N=C(C)\N=C(/F)S
* C/N=C(/C)NC(F)=S, reaction energy -8.7 ± 0.6 kcal/mol; barrier 31.3 ± 0.6 kcal/mol  ([1,3] hydrogen shift)
* C=N/C(C)=N\C(F)S, reaction energy +7.3 ± 0.6 kcal/mol; barrier 35.9 ± 0.6 kcal/mol  ([1,5] hydrogen shift)
* C/N=C(/C)N=C=S.F, reaction energy -5.8 ± 0.6 kcal/mol; barrier 37.1 ± 0.6 kcal/mol  (loss of hydrogen fluoride)
* C/N=C(/C)F.N#CS, reaction energy +9.0 ± 0.6 kcal/mol; barrier 52.1 ± 0.6 kcal/mol
* C=C(/N=C(\F)S)NC, reaction energy +7.2 ± 0.6 kcal/mol; barrier 66.1 ± 0.6 kcal/mol  ([1,3] hydrogen shift)
C=CCC(=O)OCCBr
* C=CBr.C=CCC(=O)O, reaction energy +17.2 ± 0.6 kcal/mol; barrier 54.3 ± 0.6 kcal/mol
* C=CCC(=O)OC(C)Br, reaction energy -2.0 ± 0.6 kcal/mol; barrier 71.6 ± 0.7 kcal/mol
* BrCCOC1C=CCO1, reaction energy +18.2 ± 0.6 kcal/mol; barrier 83.8 ± 0.6 kcal/mol
* OC1(OCCBr)C=CC1, reaction energy +33.5 ± 0.6 kcal/mol; barrier 89.8 ± 0.7 kcal/mol